Reactions found by calculation (gas phase, no zero-point energy; products apart; ±2 kJ/mol)

CON(OC)[CH:1]([NH2:2])[OH:3]>>CON(OC)[CH:1]=[O:3].[NH3:2]
broken C1-N2, O3-H4; formed N2-H4
barrier 159 kJ/mol, ΔE +45 kJ/mol

CON(OC)[CH:1]([NH2:2])[OH:3]>>CON(OC)[CH:1]=[NH:2].[OH2:3]
broken C1-O3, N2-H4; formed O3-H4
barrier 241 kJ/mol, ΔE +66 kJ/mol

CO[N:1]([O:2]C)[CH:3](N)[OH:4]>>CO[N:1]([CH:3](N)[O:2]C)[OH:4]
broken N1-O2, C3-O4; formed N1-O4, O2-C3
barrier 300 kJ/mol, ΔE 0 kJ/mol